Calculated reactions, lowest barriers found (gas phase, no zero-point energy; products apart)

reaction, barrier, reaction energy (kcal/mol)
CCC/C(C)=C(/N)SSC >> C=S.CCCC(C)C(N)=S  36 ± 1  18 ± 1
CCC/C(C)=C(/N)SSC >> C=C.C=C(C)C(N)SSC  64 ± 1  29 ± 1
CCC/C(C)=C(/N)SSC >> CCCC(C)C(=N)SSC  65 ± 1  -6 ± 1
CCC/C(C)=C(/N)SSC >> CCC/C(C)=C(/[NH2+]C)S[S-]  75 ± 2  21 ± 1